Computed reactions and their energies (gas phase, no zero-point energy; products apart; closed-shell steps only; ±0.6 kcal/mol)

O=C1CCC([OH:1])=[C:2]=C1F → O=C1CCC(=[O:1])[CH:2]=C1F ([1,3] hydrogen shift): broken O1–H3; formed C2–H3; reaction energy -45.6 kcal/mol

FC1=[C:4]=C([OH:3])CC[C:2]1=[O:1] → FC1=[C:4]2C(=[O:3])CC[C:2]12[OH:1] (rearrangement): broken O3–H5; formed O1–H5, C2–C4; reaction energy +20.6 kcal/mol

OC1=C=C(F)C(=[O:1])[CH2:2]C1 → OC1=C=C(F)C([OH:1])=[CH:2]C1 ([1,3] hydrogen shift): broken C2–H3; formed O1–H3; reaction energy +8.2 kcal/mol

O=C1C[CH2:1][C:2]([OH:3])=C=C1F → O=C(C[CH3:1])C(F)=C=[C:2]=[O:3] (rearrangement): broken C1–C2, O3–H4; formed C1–H4; reaction energy -10.3 kcal/mol

C[SiH](C)[C@](N)(CN)[C@H:1]([OH:2])[Cl:3] → C[SiH](C)C(N)(CN)[CH:1]=[O:2].[ClH:3] (loss of hydrogen chloride): broken C1–Cl3, O2–H4; formed Cl3–H4; reaction energy +13.3 kcal/mol

C[SiH:1](C)[C@:2](CN)([C@H](O)Cl)[NH2:3] → C[Si:1](C)([C@@H:2](CN)[C@H](O)Cl)[NH2:3] (rearrangement): broken Si1–H4, C2–N3; formed Si1–N3, C2–H4; reaction energy -26.8 kcal/mol

C[SiH](C)[C@:1](N)(CN)[C@@H:2](Cl)[OH:3] → C[SiH](C)[CH:1](N)CN.Cl[CH:2]=[O:3] (fragmentation): broken C1–C2, O3–H4; formed C1–H4; reaction energy +18.9 kcal/mol

CC1C([NH2:5])=[C:3]([Cl:4])[NH:2][O:1]1 → CC(C([C:3]#[N:2])=[NH:5])[OH:1].[ClH:4] (loss of hydrogen chloride): broken O1–N2, N2–H6, C3–Cl4, N5–H7; formed O1–H6, Cl4–H7; reaction energy -33.0 kcal/mol

CC1[O:1][NH:2]C(Cl)=[C:3]1N → C[C@H]1[O:1][C@@:3]1(N)C(Cl)=[NH:2] ([1,3] shift of a group): broken O1–N2; formed O1–C3; reaction energy -24.2 kcal/mol

C[CH:1]1C(N)=C(Cl)N[O:2]1 → C/[CH:1]=C(N)\C(Cl)=[NH+]/[O-:2] (ring opening): broken C1–O2; reaction energy +7.2 kcal/mol

NC1=C(Cl)[NH:3]O[CH:2]1[CH3:1] → Nc1c(Cl)[n:3]o[cH:2]1.[CH4:1] (loss of methane): broken C1–C2, N3–H4; formed C1–H4; reaction energy -8.5 kcal/mol

C[C@]1(Cl)CC[CH2:1][C@@H:2]1[OH:3] → CC1(Cl)CC[CH:1]=[CH:2]1.[OH2:3] (loss of water): broken C1–H4, C2–O3; formed O3–H4; reaction energy +9.6 kcal/mol

C[C@]1(Cl)CC[CH2:1][C@@H:2]1[OH:3] → CC(Cl)(CC[CH3:1])[CH:2]=[O:3] (rearrangement): broken C1–C2, O3–H4; formed C1–H4; reaction energy +5.7 kcal/mol

C[C@:1]1(Cl)CCC[C@@H:2]1[OH:3] → C[CH:1](Cl)CCC[CH:2]=[O:3] (rearrangement): broken C1–C2, O3–H4; formed C1–H4; reaction energy +5.8 kcal/mol